Isomers, calculated energies in kJ/mol (electronic energies, gas phase; best shapes found; ±1.2 kJ/mol)

| isomer | energy |
|---|---|
| C#CCC(=O)CC | 0 |
| C=C1CC2(CC2)O1 | 66 |
| C#CCC1(O)CC1 | 86 |